Calculated reactions, lowest barriers found (electronic energies, gas phase; closed-shell steps only; machine-learned potential)

reaction, barrier, reaction energy (kcal/mol)
C#CCC(=O)C(=O)Oc1ccccc1>>O=C(Oc1ccccc1)C1C=C=CO1,65.0 ± 0.6,38.2 ± 0.6
C#CCC(=O)C(=O)Oc1ccccc1>>O=C1C=C=COC1Oc1ccccc1,94.2 ± 0.6,37.5 ± 0.6
O=C(C(=O)C1CC1)c1ccc(F)cc1>>C/C=C/C(=O)C(=O)c1ccc(F)cc1,60.6 ± 2.2,-6.6 ± 1.0
O=C(C(=O)C1CC1)c1ccc(F)cc1>>C=CCC(=O)C(=O)c1ccc(F)cc1,61.1 ± 2.2,-2.1 ± 1.0
O=C(C(=O)C1CC1)c1ccc(F)cc1>>C=C/C=C(\O)C(=O)c1ccc(F)cc1,65.8 ± 1.0,-5.4 ± 1.0
O=C(C(=O)C1CC1)c1ccc(F)cc1>>O=C(c1ccc(F)cc1)[C@]1(O)[C@H]2C[C@H]21,73.0 ± 1.0,29.5 ± 1.0
O=C(C(=O)C1CC1)c1ccc(F)cc1>>C=C(C)C(=O)C(=O)c1ccc(F)cc1,75.2 ± 2.3,-6.3 ± 1.0